Lowest calculated barriers found (gas phase, electronic energies; products apart; ±0.014 eV)

{
 "reactant": "C=C(C=O)C(C)CO",
 "reactions_ev": [
  {
   "product": "C=C1[C@H](C)CO[C@H]1O",
   "barrier": 1.78,
   "reaction_energy": -0.08
  },
  {
   "product": "C=C1[C@@H](C)CO[C@H]1O",
   "barrier": 1.88,
   "reaction_energy": -0.09
  },
  {
   "product": "C/C=C(\\C)C=O.C=O",
   "barrier": 2.06,
   "reaction_energy": 0.73,
   "type": "loss of formaldehyde"
  },
  {
   "product": "C[C@H]1COC[C@H]1C=O",
   "barrier": 2.9,
   "reaction_energy": -0.09
  },
  {
   "product": "C[C@H]1COC[C@@H]1C=O",
   "barrier": 2.92,
   "reaction_energy": -0.17
  },
  {
   "product": "CC1COC/C1=C/O",
   "barrier": 3.14,
   "reaction_energy": 0.19
  },
  {
   "product": "C[C@H]1CO[C@@]1(C)C=O",
   "barrier": 3.17,
   "reaction_energy": 0.43
  },
  {
   "product": "C[C@H]1CO[C@]1(C)C=O",
   "barrier": 3.19,
   "reaction_energy": 0.42
  },
  {
   "product": "C=C=CO.C=CCO",
   "barrier": 3.59,
   "reaction_energy": 2.35
  },
  {
   "product": "C=C(C=O)CC.C=O",
   "barrier": 4.0,
   "reaction_energy": 0.86,
   "type": "loss of formaldehyde"
  }
 ]
}